Computed reactions, easiest found (gas phase, electronic energies; reactants and products apart)

CN(C)CC(=S)OCCF
  C=CF.CN(C)CC(=O)S   barrier 50 ± 1 kcal/mol; ΔE 10 ± 1 kcal/mol
  CN(C)/C=C(/S)OCCF   barrier 60 ± 1 kcal/mol; ΔE 12 ± 1 kcal/mol
  C=COC(=S)CN(C)C.F   barrier 69 ± 1 kcal/mol; ΔE 14 ± 1 kcal/mol
  CN(C)/C=C(\S)OCCF   barrier 70 ± 1 kcal/mol; ΔE 14 ± 1 kcal/mol
  C=CF.CN(C)CC(O)=S   barrier 72 ± 1 kcal/mol; ΔE 12 ± 1 kcal/mol
  CN(C)CC=S.O=CCF   barrier 76 ± 1 kcal/mol; ΔE 24 ± 1 kcal/mol
  CN(C)C=C=S.OCCF   barrier 79 ± 1 kcal/mol; ΔE 33 ± 1 kcal/mol
  CN(C)CC([S-])/[O+]=C\CF   barrier 80 ± 1 kcal/mol; ΔE 66 ± 2 kcal/mol
  CN1CC(S)(OCCF)C1   barrier 82 ± 1 kcal/mol; ΔE 15 ± 1 kcal/mol
  CN(C)C[C]S.O=CCF   barrier 85 ± 1 kcal/mol; ΔE 68 ± 1 kcal/mol

C=[N+](C)[O-].OCOc1ccccc1
  CN(O)COCOc1ccccc1   barrier 24 ± 1 kcal/mol; ΔE -13 ± 1 kcal/mol
  CN1C[C@@H]2C=C(OCO)C=C[C@@H]2O1   barrier 25 ± 1 kcal/mol; ΔE 2 ± 1 kcal/mol
  CN1C[C@@]2(OCO)C=CC=C[C@H]2O1   barrier 34 ± 1 kcal/mol; ΔE 6 ± 1 kcal/mol
  CN(O)CC(O)Oc1ccccc1   barrier 49 ± 1 kcal/mol; ΔE -24 ± 1 kcal/mol

C/C=C/CC=O.C/N=C(\S)Cl
  C/C=C/CC(O)S/C(Cl)=N\C   barrier 29 ± 1 kcal/mol; ΔE -14 ± 1 kcal/mol
  C/C=C/C=C\OC(S)(Cl)NC   barrier 30 ± 1 kcal/mol; ΔE -6 ± 1 kcal/mol
  C=N[C@@](S)(Cl)[C@H](CC)CC=O   barrier 39 ± 1 kcal/mol; ΔE -17 ± 1 kcal/mol
  C=NC(S)(Cl)OCC/C=C/C   barrier 45 ± 1 kcal/mol; ΔE -3 ± 1 kcal/mol